Lowest calculated barriers found (electronic energies, gas phase; reactants and products apart; closed-shell steps only)

From CC(C)CC(=O)N(O)CS
→ CC(C)CC(=O)[NH+](O)C[S-]: energy change +28.2 ± 0.7 kcal/mol, activation energy 44.7 ± 0.7 kcal/mol  ([1,3] hydrogen shift)
→ CC(C)CC(=O)SCNO: energy change +4.7 ± 0.7 kcal/mol, activation energy 50.2 ± 0.7 kcal/mol
→ CC(C)CC(=O)/N=C\S.O: energy change -19.8 ± 0.7 kcal/mol, activation energy 71.0 ± 0.7 kcal/mol  (loss of water)
→ CC(C)CC=O.O/N=C\S: energy change +24.5 ± 0.7 kcal/mol, activation energy 79.2 ± 0.7 kcal/mol


From C/C=C\CCl.Oc1ccccc1
→ C[C@H](CCCl)[C@@H]1C=CC=CC1=O: energy change -6.1 ± 0.8 kcal/mol, activation energy 34.0 ± 0.8 kcal/mol  (addition)
→ CC(CCCl)Oc1ccccc1: energy change -17.7 ± 0.8 kcal/mol, activation energy 48.1 ± 0.8 kcal/mol  (addition)
→ C=C[C@H](CCl)[C@H]1CC=CC=C1O: energy change +12.2 ± 0.8 kcal/mol, activation energy 53.1 ± 0.8 kcal/mol  (addition)
→ C/C=C\C(Cl)C1(O)C=CCC=C1: energy change +10.5 ± 0.8 kcal/mol, activation energy 63.8 ± 2.2 kcal/mol  (addition)


From ONPC1(S)CCC1
→ N=PC1(S)CCC1.O: energy change -25.3 ± 0.6 kcal/mol, activation energy 48.2 ± 0.6 kcal/mol  (loss of water)
→ N=[PH](O)C1(S)CCC1: energy change -54.7 ± 0.6 kcal/mol, activation energy 48.4 ± 2.1 kcal/mol  ([1,2] shift of a group)
→ CCCC(=[SH+])PN[O-]: energy change +23.9 ± 2.1 kcal/mol, activation energy 62.8 ± 2.1 kcal/mol
→ ONP=C1CCC1.S: energy change +21.9 ± 0.6 kcal/mol, activation energy 64.9 ± 0.6 kcal/mol  (loss of hydrogen sulfide)
→ CCCC(=S)PNO: energy change -8.4 ± 0.6 kcal/mol, activation energy 69.5 ± 0.6 kcal/mol